Easiest reactions found, calculated (gas phase, no zero-point energy; reactants and products apart; closed-shell steps only)

**BCONCBr.C=C=C/N=C\O**
→ C=C(BCONCBr)/C=N\CO: activation energy 21 ± 4 kJ/mol   ΔE = -123 ± 4 kJ/mol

* * *

**C/C(O)=C(\N)CNO**
→ CC(O)C(=N)CNO: activation energy 193 ± 3 kJ/mol   ΔE = 0 ± 2 kJ/mol
→ C/C(O)=C(\N)C=N.O: activation energy 257 ± 3 kJ/mol   ΔE = -142 ± 2 kJ/mol
→ C=C(N)C(C)(O)[NH2+][O-]: activation energy 445 ± 9 kJ/mol   ΔE = +28 ± 2 kJ/mol